Easiest reactions found, calculated (gas phase, electronic energies; products apart; closed-shell steps only)

CC(C)(C)/N=C/C=C/[SiH3]

| product | reaction energy (kJ/mol) | barrier (kJ/mol) |
|---|---|---|
| CC(C)(C)NC=C=C[SiH3] | 74 ± 3 | 284 ± 3 |
| CC(C)C.N#C/C=C/[SiH3] | 18 ± 3 | 332 ± 9 |

---

C=C/C=N\Cc1ccccc1

| product | reaction energy (kJ/mol) | barrier (kJ/mol) |
|---|---|---|
| C(=N/C1CC1)/c1ccccc1 | 21 ± 3 | 222 ± 3 |
| C1=C[C@H]2C[C@@H]3C=NCC2=C[C@H]13 | 159 ± 3 | 232 ± 3 |

---

CC/C=C/C=N/Cl

| product | reaction energy (kJ/mol) | barrier (kJ/mol) |
|---|---|---|
| CCC1C=CN1Cl | 92 ± 2 | 172 ± 2 |
| CC/C=C/C#N.Cl | -85 ± 2 | 237 ± 9 |
| ClN/C=C\C1CC1 | 84 ± 2 | 264 ± 2 |
| C/C=C\C=C/NCl | 43 ± 2 | 281 ± 2 |
| CCC=C=CNCl | 110 ± 2 | 312 ± 2 |

---

CS(=O)(=O)/N=C\C=C\c1cccs1

| product | reaction energy (kJ/mol) | barrier (kJ/mol) |
|---|---|---|
| CS1(=O)=NC2C(O1)C2c1cccs1 | 160 ± 4 | 280 ± 4 |
| CS1(=O)=NC/C(=C/c2cccs2)O1 | 104 ± 4 | 373 ± 4 |

---

C[C@H]1C=CC[C@H]1OF

| product | reaction energy (kJ/mol) | barrier (kJ/mol) |
|---|---|---|
| C[C@H]1C=CC[C@@H](F)O1 | -320 ± 2 | 163 ± 3 |
| C/C=C/C(F)CC=O | -283 ± 2 | 163 ± 9 |
| CC1C=CCC1=O.F | -325 ± 2 | 167 ± 2 |
| C[C@H]1C=CCO[C@H]1F | -317 ± 2 | 171 ± 3 |
| C=C[C@H](F)[C@H](C)C=O | -276 ± 2 | 203 ± 9 |

---

C=C=C=C(CO)C(C)C#N

| product | reaction energy (kJ/mol) | barrier (kJ/mol) |
|---|---|---|
| C=CC#CC(C)C#N.C=O | 57 ± 3 | 186 ± 3 |
| C=CC#CCO.C=CC#N | 78 ± 3 | 222 ± 3 |
| C=C=C=C1COC(=N)C1C | -22 ± 3 | 256 ± 3 |
| CC#C/C(CO)=C(\C)C#N | -67 ± 3 | 257 ± 3 |
| C=C=C=CC(C)C#N.C=O | 88 ± 3 | 376 ± 3 |

---

O=C(Br)SC1CC1=O

| product | reaction energy (kJ/mol) | barrier (kJ/mol) |
|---|---|---|
| C=C(C=S)OC(=O)Br | -52 ± 2 | 114 ± 2 |
| C=CC(=O)SC(=O)Br | -95 ± 2 | 144 ± 2 |
| O=C1C=C1.OC(=S)Br | 154 ± 2 | 220 ± 2 |

---

C/C=C/C(C)(P)OBr

| product | reaction energy (kJ/mol) | barrier (kJ/mol) |
|---|---|---|
| CC(=O)[C@H](P)[C@@H](C)Br | -206 ± 2 | 123 ± 9 |
| C=C(P)/C=C/C.OBr | 64 ± 2 | 229 ± 2 |

---

N=C/C=C\Br

| product | reaction energy (kJ/mol) | barrier (kJ/mol) |
|---|---|---|
| BrC1C=CN1 | 80 ± 1 | 232 ± 1 |
| N=C=CCBr | 26 ± 1 | 351 ± 2 |
| C=CC(=N)Br | -24 ± 1 | 394 ± 8 |
| C=C(Br)C=N | -3 ± 1 | 397 ± 2 |

---

CC1=CC1(Cl)SC=S

| product | reaction energy (kJ/mol) | barrier (kJ/mol) |
|---|---|---|
| CC1=C(Cl)C1SC=S | 6 ± 2 | 87 ± 3 |
| CC1(SC=S)C=C1Cl | 37 ± 2 | 89 ± 3 |
| CC1=C(SC=S)C1Cl | -9 ± 2 | 123 ± 2 |
| C=C1C=C1SC=S.Cl | 111 ± 2 | 145 ± 2 |
| CC1=C(Cl)C1.S=C=S | -3 ± 2 | 163 ± 2 |

---

C=NC/C=C/CC

| product | reaction energy (kJ/mol) | barrier (kJ/mol) |
|---|---|---|
| C#N.C=CCCC | 7 ± 2 | 188 ± 2 |
| C/C=C/C1CN1C | 47 ± 2 | 250 ± 2 |
| C=[NH+][CH-]/C=C/CC | 91 ± 2 | 275 ± 2 |
| C#CCC.C=NC | 149 ± 2 | 283 ± 2 |
| C=N/C=C\CCC | -17 ± 2 | 373 ± 2 |

---

FC/N=C/C=C\S

| product | reaction energy (kJ/mol) | barrier (kJ/mol) |
|---|---|---|
| FCN/C=C\C=S | -31 ± 2 | 19 ± 2 |
| FC/N=C/CC=S | 21 ± 2 | 256 ± 2 |
| FCN=C=CC=S.[H][H] | 177 ± 2 | 265 ± 2 |
| FCNC=C=CS | 84 ± 2 | 309 ± 2 |
| F/C=N\C=C\CS | 5 ± 2 | 394 ± 2 |